Isomers by computed energy, kcal/mol (electronic energies, gas phase; best shapes found; machine-learned potential, ±0.6 kcal/mol)

| isomer | energy |
|---|---|
| NCC1(CN)NCON1 | 0.0 |
| NCC1(NO)CNCN1 | 2.2 |
| C=NC(CN)(CN)NO | 13.6 |

---

| isomer | energy |
|---|---|
| C=C/C(COC(=O)O)=C(\C)F | 0.0 |
| C=C1[C@@H](OC(=O)O)C[C@]1(C)F | 4.8 |
| CC1(F)CC=C1COC(=O)O | 7.0 |

---

| isomer | energy |
|---|---|
| CCO/C(=N\N)C(F)NN | 0.0 |
| CCO[C@@]1(NN)NN[C@H]1F | 17.4 |
| CCO[C-]1NNC(F)N[NH2+]1 | 56.4 |

---

| isomer | energy |
|---|---|
| C/C=C/C=C/C=N | 0.0 |
| C=CC/C=C/C=N | 7.5 |
| C=C/C=C\CC=N | 7.9 |
| N=C/C=C/C1CC1 | 12.5 |
| CCC=C=CC=N | 16.5 |
| N/C=C\C=C1CC1 | 23.4 |
| N/C=C\[C@H]1[C@H]2C[C@@H]12 | 34.1 |